Isomers, calculated energies in kcal/mol (gas phase, electronic energies; best shapes found; machine-learned potential)

N#CC1OC=CC(CF)=C1Cl  0.0
N#CC1=C(Cl)C(CF)=CCO1  0.6 ± 0.8
N#C[C@@]12O[C@@H]1CC(CF)=C2Cl  8.2 ± 0.8
C=C/C(CF)=C(/Cl)C(=O)C#N  8.5 ± 0.8
N#C[C@@]12OC=C[C@]1(CF)[C@H]2Cl  13.2 ± 0.8

CC#C/C=N\Br  0.0
C/C(Br)=C1C=N\1  6.3 ± 0.4
C=C=C=CNBr  18.5 ± 0.4
CC#C[C]NBr  20.7 ± 0.4
Br/N=C\C1=CC1  22.2 ± 0.4

C=C=CCC(=O)C[Si](C)(C)C  0.0
C#CC/C=C(\O)C[Si](C)(C)C  12.0 ± 0.8
C=C1CC1/C(O)=C\[Si](C)(C)C  16.6 ± 0.8

CC(=O)CN(C)C  0.0
C/C=C(/O)CNC  7.3 ± 0.5
C=C(O)CN(C)C  7.8 ± 0.5

CC1=C(/C=C\O)CN=C1Cl  0.0
CC1(O)C(Cl)=NCC12C=C2  43.7 ± 0.7
CC1(Cl)C=[N+]([O-])CC12C=C2  78.0 ± 0.7
CC1=C(Cl)N(O)CC12C=C2  83.9 ± 0.7
C/C(=C(\Cl)N=O)C1(C)C=C1  99.5 ± 0.7

CC(=O)N/C=C(\O)C[Si](C)(C)C  0.0
CC(O)/N=C\C(=O)C[Si](C)(C)C  20.8 ± 0.8
C=C([O-])[NH2+]/C=C(\O)C[Si](C)(C)C  42.1 ± 0.8

C=C(Cl)N/C(C=O)=C/C  0.0
CC=C=COCC(=N)Cl  24.7 ± 0.6
C/C=C/C=[O+]\[CH-]C(=N)Cl  44.9 ± 2.1

CC/C(N)=N/N=C(/C)CO  0.0
CC/C(N)=N/NC(C)C=O  5.7 ± 0.8
CC[C@@]1(N)N=N[C@@H](C)CO1  13.1 ± 0.8
CCC(=N)/N=N\C(C)CO  23.9 ± 0.8
C/C=C(/N)OCC(C)N=N  29.8 ± 0.8

O=C1CCO[SiH2]O1  0.0
C=CC(=O)O[SiH2]O  0.1 ± 0.5
C=CO[SiH2]OC=O  17.4 ± 0.5
OC1=CCO[SiH2]O1  19.8 ± 0.5
O=C=CCO[SiH2]O  26.3 ± 0.5
O=CCCO[SiH]=O  34.7 ± 0.5
O=CCC(=O)O[SiH3]  39.1 ± 0.5

C=C/C=N/C(O)=S  0.0
C=C/C=N\C(O)=S  1.8 ± 0.5
OC(=S)N1C=CC1  11.7 ± 0.5
O=C(S)N1C=CC1  11.9 ± 0.5
O[C@@H]1S[C@H]2C=CN12  35.5 ± 0.5